[1,2] shift of a group, calculated (gas phase, no zero-point energy; closed-shell steps only; from a machine-learned potential)

barrier, reaction energy in kcal/mol
CSC(N=S)C1=CCCO1 → CS/[N+]([S-])=C/C1=CCCO1: 33.3 ± 2.1, -0.4 ± 2.1
O=[N+]([O-])CC(F)CF → O=NOCC(F)CF: 66.5 ± 0.6, 1.6 ± 0.6
N#CN1OCN=C1ON → N#CN1OCN=C1[NH2+][O-]: 47.7 ± 0.6, 30.6 ± 0.6
O=[N+]([O-])C(F)Cc1ccncc1 → O=NOC(F)Cc1ccncc1: 61.1 ± 0.8, -6.2 ± 0.8
CC(F)P(C)C → CC=P(C)(C)F: 57.8 ± 0.4, -5.8 ± 0.4
CS(=O)(=O)/C=N\OC(=O)C[N+](=O)[O-] → CS(=O)(=O)/C=N\OC(=O)CON=O: 65.8 ± 0.9, -1.0 ± 0.9
CC(F)[N+](=O)[O-] → CC(F)ON=O: 60.6 ± 0.4, -5.7 ± 0.4
O=C(O)CC(=O)O/N=C/[N+](=O)[O-] → O=NO/C=N/OC(=O)CC(=O)O: 53.0 ± 0.8, -8.3 ± 0.8
O=C(Cc1ccco1)O/N=C\[N+](=O)[O-] → O=NO/C=N\OC(=O)Cc1ccco1: 46.4 ± 1.0, -10.2 ± 1.0
C=C(CC)POC → C=C(CC)[PH](C)=O: 65.0 ± 2.1, -28.1 ± 0.5